Calculated relative energies of isomers, kJ/mol (electronic energies, gas phase; best shapes found; ±2 kJ/mol)

[N-]=[N+]=NCc1cccs1 < N=N/N=C\c1cccs1 < C=C1C=CC(N=[N+]=[N-])S1 < C=C1SC=CC1N=[N+]=[N-]
0, 34, 58, 78

CC(C)(C)[S+]=C=NCCCl < CC(Cl)N=C=[S+]C(C)(C)C < CC(C)C[S+]=C=NCCCl < CC1(C)C[S+]1/C=N/CCCl
0, 15, 22, 55

[N-]=[N+]=NCC(N)=O < [N-]=[N+]=NCC(=N)O < N=N/N=C\C(N)=O < C=N/N=N\C(N)=O < [N-]=[N+]=N/C=C(\N)O < C=C(N)ON=[N+]=[N-]
0, 51, 63, 82, 91, 284

CC1CCC(=S)C1 < CC1C=C(S)CC1 < S[C@@H]1CC[C@H]2C[C@H]21 < CCC(C)C=C=S
0, 12, 69, 88

CC(C)=N[C]C(=N)N < CC1(C)N=C=C(N)N1 < CC1(C)N=C=C([NH-])[NH2+]1
0, 2, 102

C#C/C=C1\CS1 < C#CC#CCS < C=C=C=C1CS1 < C=C=C=C=CS
0, 30, 35, 46